Computed reactions and barriers (gas phase, no zero-point energy; products apart; closed-shell steps only; ±2 kJ/mol)

reactant: N[C@H:1]1CCCC[C@@H:2]1[Cl:3]
product: N[C:1]1=[CH:2]CCCC1.[ClH:3]
bonds: broken C1-H4, C2-Cl3; formed Cl3-H4
barrier: 235 kJ/mol
reaction energy: +69 kJ/mol

reactant: C1C[CH2:3][C@H:2]([NH2:1])[C@@H:4]([Cl:5])C1
product: C1C[CH2:3][CH:4]([CH:2]=[NH:1])C1.[ClH:5]
bonds: broken N1-H6, C2-C3, C4-Cl5; formed C3-C4, Cl5-H6
barrier: 240 kJ/mol
reaction energy: +96 kJ/mol

reactant: N[C@H]1CC[CH2:1][CH2:2][C@@H:3]1[Cl:4]
product: N[C@H]1CC[CH2:1][C@@H:3]1[CH2:2][Cl:4]
bonds: broken C1-C2, C3-Cl4; formed C1-C3, C2-Cl4
barrier: 300 kJ/mol
reaction energy: +35 kJ/mol

reactant: Cl[C@H:2]1CCCC[C@@H]1[NH2:1]
product: Cl[C-:2]1CCCCC1[NH3+:1]
bonds: broken C2-H3; formed N1-H3
barrier: 314 kJ/mol
reaction energy: +268 kJ/mol

reactant: Cl[C@H]1CCC[CH2:3][C@@H:2]1[NH2:1]
product: ClC1CCC[CH:3]=[CH:2]1.[NH3:1]
bonds: broken N1-C2, C3-H4; formed N1-H4
barrier: 342 kJ/mol
reaction energy: +72 kJ/mol